Easiest reactions found, calculated (gas phase, electronic energies; products apart; from a machine-learned potential, ±1.8 kJ/mol)

Reactions of OCOCO[SiH3]

| product | barrier (kJ/mol) | reaction energy (kJ/mol) | kind |
|---|---|---|---|
| C=O.C=O.O[SiH3] | 160 | 124 |  |
| C=O.OCO[SiH3] | 205 | 63 | loss of formaldehyde |
| OC1OCO[SiH2]1.[H][H] | 330 | 70 | loss of hydrogen |
| O=COCO[SiH3].[H][H] | 366 | 43 | loss of hydrogen |